Ring closure (ring of 6), calculated (gas phase, no zero-point energy; from a machine-learned potential, ±3 kJ/mol)

barrier, reaction energy in kJ/mol
- C=C/C(Br)=C\C=O → BrC1=CCOC=C1: 85, -9
- C=N/C=C(C)\C(=C\C)ON → CC1=C(ON)C(C)CN=C1: 93, -96
- C=C(OC=O)/C(C)=N\C#C[SiH3] → CC1=C(OC=O)CC([SiH3])=C=N1: 156, 45
- O=C=C=C1CSC1=C=S → S=C1OC#CC2=C1SC2: 190, 188
- CC#Cc1ooc(=N)c1N=N → CC1=C=c2ooc(=N)c2=NN1: 203, -44